Computed reactions, easiest found (electronic energies, gas phase; products apart; closed-shell steps only; machine-learned potential)

Start: C=C/C=C\OC(=S)C(N)O

| product | reaction energy (kcal/mol) | barrier (kcal/mol) |
|---|---|---|
| C=C/C=C\OC(=S)C=O.N | 14.3 ± 0.7 | 44.7 ± 0.7 |
| N[C@H](O)C(=S)O[C@H]1C=CC1 | 8.7 ± 0.7 | 51.8 ± 0.7 |
| NC(O)C(=S)C/C=C\C=O | -4.8 ± 0.7 | 55.2 ± 0.7 |
| C=C/C=C\OC(=S)C=N.O | 14.1 ± 0.7 | 60.8 ± 0.7 |
| C=CC[C@H]1OC(=S)[C@H](N)O1 | -10.6 ± 0.7 | 64.4 ± 0.7 |
| C=CCC=O.NC(O)=C=S | 34.6 ± 0.7 | 73.1 ± 0.7 |

Start: CO/C(C)=C(/Cl)C=N

| product | reaction energy (kcal/mol) | barrier (kcal/mol) |
|---|---|---|
| CN/C=C(/Cl)C(C)=O | -22.4 ± 0.6 | 57.8 ± 0.6 |
| CC(=O)C(C)(Cl)C=N | -21.4 ± 0.6 | 58.1 ± 2.1 |
| COC1(C)NC=C1Cl | 18.2 ± 0.6 | 62.6 ± 0.6 |
| C=C=C(Cl)C=N.CO | 33.5 ± 0.6 | 78.3 ± 0.6 |
| C=C(OC)/C(Cl)=C/N | -3.5 ± 0.6 | 88.5 ± 0.6 |
| C#N.CO/C(C)=C/Cl | 10.3 ± 0.6 | 101.8 ± 0.6 |